Computed reactions and their energies (gas phase, electronic energies; products apart; ±0.8 kcal/mol)

CC(=O)N/C=C\C(C=O)P(C)C
→ CC(=O)/N=C/[C@@H]1[C@H](O)[C@H]1P(C)C: reaction energy 20.7 kcal/mol
→ CC1=NC=C[C@@H](P(C)C)[C@H](O)O1: reaction energy 10.9 kcal/mol
→ CC(=O)N/C=C\C(=C\O)P(C)C: reaction energy 6.3 kcal/mol
→ C=C=O.CP(C)C(C=O)/C=C\N: reaction energy 40.1 kcal/mol
→ CC(=O)/N=C/CC(C=O)P(C)C: reaction energy 9.3 kcal/mol
→ CC=O.CP(C)/C(C=O)=C\C=N: reaction energy 36.8 kcal/mol
→ C.CP(C)C(C=O)/C=C\N=C=O: reaction energy 18.5 kcal/mol
CS(=O)/C=C/C(C=O)S(C)=O
→ CSOC(/C=C/C=O)S(C)=O: reaction energy 0.9 kcal/mol
→ [CH2-][S+](O)/C=C/C(C=O)S(C)=O: reaction energy 31.7 kcal/mol
→ [CH2-][S+]1OC(O)C1/C=C/S(C)=O: reaction energy 26.6 kcal/mol
→ CS(=O)/C=C/C(=C\O)S(C)=O: reaction energy 0.8 kcal/mol